Computed activation energies (electronic energies, gas phase; relative to separate molecules; closed-shell steps only)

reactant: CC1(S)CCSSN1
product: CC1([S-])CCSS[NH2+]1
barrier: 34.1 ± 0.6 kcal/mol

reactant: CC1(S)CCSSN1
product: CC1=NSSCC1.S
barrier: 47.8 ± 0.6 kcal/mol

reactant: CC1(S)CCSSN1
product: C=CC(C)(S)NSS
barrier: 83.7 ± 2.1 kcal/mol

reactant: CCSC[C@@]1(C)O[C@H]1Cl
product: CCS/C=C(\C)C(O)Cl
barrier: 54.4 ± 0.6 kcal/mol

reactant: CCSC[C@@]1(C)O[C@H]1Cl
product: C=C(CSCC)C(O)Cl
barrier: 58.1 ± 0.6 kcal/mol

reactant: CCSC[C@@]1(C)O[C@H]1Cl
product: CCSC/C(C)=[O+]\[CH-]Cl
barrier: 59.7 ± 2.1 kcal/mol

reactant: C#N.COc1ccc(CS(=O)(=O)Cl)cc1
product: COc1ccc(C=S(=O)(Cl)OC=N)cc1
barrier: 55.5 ± 1.1 kcal/mol

reactant: C#N.COc1ccc(CS(=O)(=O)Cl)cc1
product: CO[C@H]1C=C[C@@](C#N)(CS(=O)(=O)Cl)C=C1
barrier: 59.8 ± 1.1 kcal/mol

reactant: Br.O=S(=O)(Cl)CS
product: Cl.O=S(=O)(Br)CS
barrier: 45.6 ± 0.5 kcal/mol

reactant: CS.O=C(O)CS(=O)(=O)Cl
product: CSC(=O)CS(=O)(=O)Cl.O
barrier: 42.4 ± 0.7 kcal/mol

reactant: CS.O=C(O)CS(=O)(=O)Cl
product: CSC(O)(O)CS(=O)(=O)Cl
barrier: 42.8 ± 0.8 kcal/mol

reactant: CS.O=C(O)CS(=O)(=O)Cl
product: CSS(=O)(O)(Cl)CC(=O)O
barrier: 45.7 ± 0.7 kcal/mol

reactant: C=CCN(C)C(=O)CNC(C)=O
product: C=CC.C=NC(=O)CNC(C)=O
barrier: 58.5 ± 0.8 kcal/mol

reactant: C=CCN(C)C(=O)CNC(C)=O
product: C.C=CCN(C)C(=O)CN=C=O
barrier: 91.9 ± 0.8 kcal/mol

reactant: C/C(=C\F)NO.CC(=N)CCCl
product: C/C(=N/O)[C@@H](F)[C@@](C)(N)CCCl
barrier: 20.3 ± 0.8 kcal/mol

reactant: C=C(C)N=C=C=COC
product: COC=C=C1CC(C)=N1
barrier: 38.2 ± 0.6 kcal/mol

reactant: C=C(C)N=C=C=COC
product: C#CC.CO/C=C\C#N
barrier: 48.8 ± 0.7 kcal/mol

reactant: C=C(C)N=C=C=COC
product: CO/C=C1/[C]N=C(C)C1
barrier: 52.4 ± 0.6 kcal/mol

reactant: C=C(C)N=C=C=COC
product: C#C/C=N/C(=C)C.C=O
barrier: 54.7 ± 0.6 kcal/mol